Calculated start, saddle point and product (electronic energies, gas phase; ±6 kJ/mol)

C/C=C1\C(O)=CON1C → C/C=C1/N(C)C1(O)C=O ([1,3] shift of a group)

Reactant (Å):
C -0.714 1.467 -1.956
C -0.567 0.135 -1.290
C 0.173 -0.134 -0.202
C 1.021 0.703 0.626
O 1.222 2.023 0.363
C 1.506 -0.052 1.619
O 1.082 -1.346 1.565
N 0.280 -1.451 0.355
C -0.982 -2.036 0.779
H -0.349 1.422 -2.984
H -0.166 2.246 -1.437
H -1.764 1.760 -2.004
H -1.087 -0.699 -1.746
H 1.819 2.382 1.023
H 2.179 0.181 2.426
H -1.504 -1.395 1.493
H -1.597 -2.169 -0.107
H -0.783 -3.007 1.223

Transition state (Å), 112 kJ/mol above it:
C -0.614 1.478 -1.957
C -0.654 0.202 -1.186
C 0.151 -0.158 -0.132
C 1.017 0.651 0.663
O 1.152 1.996 0.445
C 1.385 0.020 1.850
O 1.271 -1.228 1.988
N 0.273 -1.517 0.148
C -0.950 -2.155 0.593
H -0.243 1.299 -2.968
H 0.005 2.228 -1.482
H -1.627 1.869 -2.060
H -1.265 -0.589 -1.604
H 2.051 2.252 0.662
H 1.637 0.635 2.719
H -1.366 -1.671 1.477
H -1.696 -2.079 -0.206
H -0.757 -3.204 0.796

Product (Å), at -44 kJ/mol:
C -1.381 1.506 -1.744
C -0.866 0.131 -1.458
C 0.079 -0.114 -0.565
C 0.964 0.298 0.513
O 2.194 0.911 0.347
C 0.399 0.695 1.843
O -0.712 0.411 2.214
N 0.841 -1.106 0.052
C 0.213 -2.152 0.858
H -1.285 1.747 -2.802
H -0.832 2.251 -1.172
H -2.436 1.588 -1.484
H -1.286 -0.705 -2.005
H 2.573 0.584 -0.473
H 1.099 1.268 2.471
H 0.918 -2.483 1.617
H -0.707 -1.812 1.332
H -0.005 -2.990 0.200

Bond lengths, start to saddle to product (Å; atoms in order): O7-N8 1.45, 2.11, 3.06; C4-N8 2.29, 2.35, 1.48